Computed reactions, easiest found (gas phase, electronic energies; reactants and products apart; closed-shell steps only; from a machine-learned potential)

reaction, barrier, reaction energy (kcal/mol)
CN(C)C.N=C=NCF -> C[N+](C)(C)/C([NH-])=N/CF | 7.8 ± 0.6 | -2.2 ± 0.6
CCC(C)(CN)C(=O)O -> CCC1(C)CNC1=O.O | 59.2 ± 0.6 | 18.6 ± 0.6
CCC(C)(CN)C(=O)O -> CCC(C)CN.O=C=O | 77.9 ± 0.6 | -3.6 ± 0.6
CCC(C)(CN)C(=O)O -> C=N.CCC(C)C(=O)O | 99.0 ± 0.7 | 21.8 ± 0.6
CCC(C)(F)OC(=O)OC -> C=C(F)CC.COC(=O)O | 47.0 ± 0.7 | 20.2 ± 0.7
CCC(C)(F)OC(=O)OC -> C/C=C(\C)F.COC(=O)O | 48.8 ± 0.7 | 19.4 ± 0.7
CCC(C)(F)OC(=O)OC -> C/C=C(/C)OC(=O)OC.F | 61.7 ± 0.7 | 18.7 ± 0.7
CCC(C)(F)OC(=O)OC -> COC(=O)CCC(C)(O)F | 94.9 ± 0.7 | -2.9 ± 0.7
C#[N+][O-].O=C1C=C(F)C(=O)N1 -> O=C1NC(=O)[C@@]2(F)ON=C[C@@H]12 | 11.5 ± 0.8 | -48.6 ± 0.8
C#[N+][O-].O=C1C=C(F)C(=O)N1 -> O=C1NC(=O)[C@@]2(F)C=NO[C@@H]12 | 13.6 ± 0.8 | -40.5 ± 0.8
C#[N+][O-].O=C1C=C(F)C(=O)N1 -> O=C1C=C(F)C(O/C=N\O)=N1 | 18.2 ± 0.8 | -2.5 ± 0.8
C#[N+][O-].O=C1C=C(F)C(=O)N1 -> O=C1/C=C(/F)C(=O)O/N=C\N1 | 31.4 ± 0.8 | -14.3 ± 0.8
C#[N+][O-].O=C1C=C(F)C(=O)N1 -> O=C1[NH+]=C(O/C=N\[O-])C=C1F | 38.9 ± 2.2 | 33.9 ± 2.3
C#[N+][O-].O=C1C=C(F)C(=O)N1 -> C#N.O=C1C=C(F)C(=O)[NH+]1[O-] | 59.4 ± 0.8 | 32.7 ± 0.8
ClP1OC2=NC1=NCCC2 -> O=C1CCCN=C2N1P2Cl | 16.2 ± 0.7 | -21.4 ± 0.7
ClP1OC2=NC1=NCCC2 -> C=NC1=NC2(CC2)OP1Cl | 52.3 ± 2.1 | -16.2 ± 0.7
ClP1OC2=NC1=NCCC2 -> ClP1OC2=CCCN=C1N2 | 61.5 ± 0.7 | 7.2 ± 0.7
CSCN=C=N -> C=NC#N.CS | 42.7 ± 0.4 | 20.2 ± 0.4
CSCN=C=N -> C=NC=N.C=S | 54.3 ± 0.4 | 34.3 ± 0.4
CSCN=C=N -> CS/C=N/C=N | 72.2 ± 0.4 | -0.2 ± 0.4
CSCN=C=N -> NC1=NCSC1 | 75.0 ± 0.4 | -21.3 ± 0.4
CSCN=C=N -> CS/C=N/C#N.[H][H] | 77.5 ± 0.4 | 22.1 ± 0.4
CCO/C(=C/O)SCOC -> C=C.COCSC(=O)CO | 44.4 ± 0.7 | 3.6 ± 0.7
CCO/C(=C/O)SCOC -> CCOC(=S)C=O.COC | 56.9 ± 2.1 | 4.3 ± 0.7
N=C=NCN.[SiH4] -> N=CN([SiH3])CN | 34.5 ± 0.4 | -40.3 ± 0.4
N=C=NCN.[SiH4] -> NC/N=C/N[SiH3] | 36.5 ± 0.4 | -41.5 ± 0.4
N=C=NCN.[SiH4] -> NCN=C=N[SiH3].[H][H] | 48.3 ± 0.5 | -11.3 ± 0.4
CCO.N=C=NCB(O)O -> CCOC(=N)NCB(O)O | 36.4 ± 0.7 | -23.3 ± 0.7
CCO.N=C=NCB(O)O -> N/C(CCO)=N/CB(O)O | 81.8 ± 0.7 | -22.1 ± 0.7
O.O=C1C=C([SiH3])C(=O)N1 -> O=C1C=C([SiH2]O)C(=O)N1.[H][H] | 39.1 ± 0.6 | -19.1 ± 0.6
O.O=C1C=C([SiH3])C(=O)N1 -> O=C1C=CC(=O)N1.O[SiH3] | 39.5 ± 0.6 | -17.7 ± 0.6
O.O=C1C=C([SiH3])C(=O)N1 -> O=C1NC(O)(O)C=C1[SiH3] | 43.1 ± 0.6 | 3.0 ± 0.6
O.O=C1C=C([SiH3])C(=O)N1 -> O=C1C=C([SiH3])C(O)(O)N1 | 43.3 ± 0.6 | 3.3 ± 0.6
O.O=C1C=C([SiH3])C(=O)N1 -> O=C1NC(=O)[C@@H]([SiH3])[C@@H]1O | 48.5 ± 0.6 | -10.9 ± 0.6
O.O=C1C=C([SiH3])C(=O)N1 -> O=C1CC(O)([SiH3])C(=O)N1 | 53.8 ± 0.6 | -8.5 ± 0.6
CSC1=CC(=O)NC1=O.c1cc[nH]c1 -> CS[C@@]12C(=O)NC(=O)[C@@H]1[C@H]1C=C[C@@H]2N1 | 20.3 ± 1.0 | -6.1 ± 1.0
CSC1=CC(=O)NC1=O.c1cc[nH]c1 -> CSC1=CC(=O)N=C1OC1CC=CN1 | 43.2 ± 1.0 | 25.8 ± 1.0
CSC1=CC(=O)NC1=O.c1cc[nH]c1 -> CSC1=C[C@@](O)([C@@H]2C=CN=C2)NC1=O | 47.7 ± 1.0 | 15.9 ± 1.0
CSC1=CC(=O)NC1=O.c1cc[nH]c1 -> CS/C(=C/C(=N)O)C(=O)c1ccc[nH]1 | 87.9 ± 1.1 | 9.7 ± 1.0
C=C(N)C(=O)CP(C)N -> CP1CC(=O)C(C)(N)N1 | 51.8 ± 0.6 | -8.3 ± 0.6
C=C(N)C(=O)CP(C)N -> CC(=N)C(=O)CP(C)N | 71.6 ± 0.6 | 0.9 ± 0.6
C=C(N)C(=O)CP(C)N -> C=C(N)C(C)=O.CP=N | 87.6 ± 0.6 | 31.2 ± 0.6